Calculated reactions, lowest barriers found (electronic energies, gas phase; products apart; machine-learned potential, ±0.8 kcal/mol)

{
  "reactant": "C[C@H]1C[C@H](/C(CN)=C(/O)F)O1",
  "reactions_kcal_mol": [
    {
      "product": "C=C(C(=O)F)[C@H]1C[C@H](C)O1.N",
      "reaction_energy": -4.1,
      "barrier": 16.4,
      "type": "loss of ammonia"
    },
    {
      "product": "C[C@H]1C[C@H](C(=C=O)CN)O1.F",
      "reaction_energy": 13.6,
      "barrier": 52.7,
      "type": "loss of hydrogen fluoride"
    },
    {
      "product": "C[C@H]1C[C@H]([C@H](CN)C(=O)F)O1",
      "reaction_energy": -16.0,
      "barrier": 62.5,
      "type": "[1,3] hydrogen shift"
    },
    {
      "product": "C=CC.NC/C(C=O)=C(\\O)F",
      "reaction_energy": 1.1,
      "barrier": 63.7,
      "type": "retro-[2+2] cycloaddition"
    },
    {
      "product": "CC(O)/C=C/C(CN)=C(/O)F",
      "reaction_energy": -9.9,
      "barrier": 88.8
    },
    {
      "product": "C=N.C[C@H]1C[C@H](/C=C(/O)F)O1",
      "reaction_energy": 30.1,
      "barrier": 95.6
    }
  ]
}